Easiest reactions found, calculated (gas phase, no zero-point energy; reactants and products apart; ±3 kJ/mol)

Start: CC/C=C\C#N.CNC

| product | barrier (kJ/mol) | reaction energy (kJ/mol) | kind |
|---|---|---|---|
| CCC(CC#N)N(C)C | 133 | -77 | addition |
| CCC(C=C=N)N(C)C | 168 | 36 | addition |
| CCC(C=C=N)CNC | 359 | 15 | addition |

Start: C=CCC(OC)c1ccccc1

| product | barrier (kJ/mol) | reaction energy (kJ/mol) | kind |
|---|---|---|---|
| CO[C@H]1C[C@@H]2C[C@H]3C=C[C@@H]2C1=C3 | 225 | 115 |  |
| C=CC/C=C1\C=CC=CC1.C=O | 271 | 181 | loss of formaldehyde |